Loss of ethanol, calculated (gas phase, electronic energies; products apart; closed-shell steps only)

reaction energy, barrier in kcal/mol
C=NCC(C)(OC)OCC>>C=N/C=C(/C)OC.CCO  +17.6 ± 0.7  75.7 ± 0.7
CCOC(O)ON>>CCO.NOC=O  +4.8 ± 0.5  43.4 ± 0.5
CCOC(O)CSN>>CCO.NSCC=O  +15.6 ± 0.6  47.1 ± 0.6
CCO[C@@H](N)[C@H](C)N>>C/C(N)=C\N.CCO  +19.7 ± 0.6  65.8 ± 0.6
C=CC(O)OCC>>C=CC=O.CCO  +11.0 ± 0.3  45.0 ± 0.3
CCOC(Cl)(NC)C(C)C>>C/N=C(\Cl)C(C)C.CCO  +13.9 ± 0.7  58.8 ± 0.7
CCON(C)C=C(C)C>>C=C(C)/C=N/C.CCO  -21.1 ± 0.6  40.8 ± 2.1
C=NCC(C)(OC)OCC>>C=NCC(=C)OC.CCO  +21.3 ± 0.7  66.3 ± 0.7
CCO[C@@H](N)[C@H](C)N>>CC(N)C=N.CCO  +18.5 ± 0.6  56.5 ± 0.6